Isomers by computed energy, kJ/mol (electronic energies, gas phase; best shapes found; machine-learned potential, ±3 kJ/mol)

CN1CNCC=C1C=N  0
C=NC1(C=N)CCNC1  17
C=NCC/C(C=N)=N\C  42
C=NCCC(=C=N)NC  119
[CH]NCC/C(C=N)=N\C  200